Lowest calculated barriers found (gas phase, electronic energies; relative to separate molecules; from a machine-learned potential, ±0.8 kcal/mol)

From C=C=CC=O.c1ccncc1

| product | reaction energy (kcal/mol) | barrier (kcal/mol) | kind |
|---|---|---|---|
| C=C1[C@@H]2C=C[C@@H](N=C2)[C@H]1C=O | -14 | 27 | [4+2] cycloaddition |
| C=C1[C@@H](C=O)[C@@H]2C=C[C@H]1N=C2 | -14 | 27 | [4+2] cycloaddition |
| O=C/C=C1/C[C@@H]2C=C[C@H]1N=C2 | -16 | 34 | [4+2] cycloaddition |
| C=C=C[C@@H]1O[C@@H]2C=C[C@H]1N=C2 | +20 | 40 | [4+2] cycloaddition |
| O=C/C=C1\CN2C=CC1C=C2 | +2 | 41 | [4+2] cycloaddition |
| O=CC#CCC1C=NC=CC1 | +13 | 53 | addition |
| C#C[C@@H](C=O)[C@H]1C=CN=CC1 | +15 | 54 | addition |
| C=C=C(C=O)C1C=CCN=C1 | +8 | 62 | addition |

From C#CC=C=C.c1ccncc1

| product | reaction energy (kcal/mol) | barrier (kcal/mol) | kind |
|---|---|---|---|
| C=C=CC1=C[C@@H]2C=C[C@H]1N=C2 | -17 | 35 | [4+2] cycloaddition |
| C=C1C=C=C[C@@H]2C=NC=C[C@H]12 | +2 | 42 | [4+2] cycloaddition |
| C=C=CC1=CC2C=CN1C=C2 | +6 | 47 | [4+2] cycloaddition |
| C#CC#CCC1C=CN=CC1 | +4 | 49 | addition |

From C=C=Cc1ccncc1.c1ccncc1

| product | reaction energy (kcal/mol) | barrier (kcal/mol) | kind |
|---|---|---|---|
| C=C1[C@@H]2C=C[C@@H](N=C2)[C@H]1c1ccncc1 | -13 | 28 | [4+2] cycloaddition |

From C=C=CN.c1cc[nH]c1

| product | reaction energy (kcal/mol) | barrier (kcal/mol) | kind |
|---|---|---|---|
| N/C=C1\C[C@@H]2C=C[C@H]1N2 | -18 | 23 | [4+2] cycloaddition |
| N/C=C1/C[C@@H]2C=C[C@H]1N2 | -17 | 25 | [4+2] cycloaddition |
| C=C(C=N)C1C=CNC1 | -17 | 45 | addition |
| C/C(=C/N)C1C=CN=C1 | -23 | 47 | addition |
| C#C[C@@H](N)[C@H]1C=CNC1 | +3 | 50 | addition |